Calculated relative energies of isomers, kcal/mol (gas phase, electronic energies; best shapes found; from a machine-learned potential)

N=CCOC(F)(F)F  0
N/C=C/OC(F)(F)F  3 ± 1
NC(F)/C=[O+]\[C-](F)F  70 ± 2

---

C=CC=C=S  0
S=C1C=CC1  4 ± 1
S=C1[C@H]2C[C@@H]12  22 ± 1
SC1=CC=C1  44 ± 1
SC12C=C1C2  53 ± 1
C1[C@@H]2[C@@H]3S[C@@]123  68 ± 1

---

C[C@@]1(F)CCC(=O)[C@@]1(C)CCl  0
C[C@@]1(F)CC=C(O)[C@@]1(C)CCl  13 ± 1
C=C(F)CCC(=O)C(C)CCl  21 ± 1
C[C@@]12[C@H](Cl)[C@]1(O)CC[C@@]2(C)F  21 ± 1
C[C@H](CCl)[C@](C)(F)CC=C=O  25 ± 1
C=C[C@@](C)(F)[C@@](C)(C=O)CCl  29 ± 1

---

C=CC(=C)CC(N)=O  0
C=CC1=CC(N)OC1  18 ± 1
C=C/C(=C/C=N)CO  27 ± 1
C=C[C@@H]1CO[C@H]2N[C@@H]12  39 ± 1
C=C[C@@]12CO[C@]1(N)C2  50 ± 1